Lowest calculated barriers found (gas phase, electronic energies; products apart; machine-learned potential, ±2 kJ/mol)

# C=C(C)NN1C=NN1
1. C=C(C)N/N=C/N=N; activation energy 38 kJ/mol   ΔE -95 kJ/mol
2. CC(=N)CN1C=NN1; activation energy 161 kJ/mol   ΔE -89 kJ/mol
3. C[C@@H]1C[C@H]2N=NN2N1; activation energy 183 kJ/mol   ΔE -86 kJ/mol
4. C1=NN=N1.CC(C)=N; activation energy 189 kJ/mol   ΔE 97 kJ/mol
5. CC(C)=NN1C=NN1; activation energy 255 kJ/mol   ΔE -36 kJ/mol